Loss of hydrogen chloride, calculated barrier and reaction energy (gas phase, electronic energies; products apart; closed-shell steps only; ±3 kJ/mol)

barrier, reaction energy in kJ/mol
- C=CCC(F)(Cl)NO → C=CC/C(F)=N\O.Cl: 152, 36
- C[C@](O)(Cl)[C@@]1(Cl)CC=N1 → C=C(O)C1(Cl)CC=N1.Cl: 207, 88
- N/C=N\OC1=NCCC1(O)Cl → Cl.N/C=N\OC1=NCCC1=O: 110, 33
- CC#COC(S)(Cl)CC → CC#COC(=S)CC.Cl: 154, 24
- CC#COC(S)(Cl)CC → CC#CO/C(S)=C\C.Cl: 175, 77
- COC(=C=O)C(C)(O)Cl → COC(=C=O)C(C)=O.Cl: 85, 10
- C=NC(=C)C(=C)Cl → C#CC(=C)N=C.Cl: 321, 128
- N[C@H]1C[C@@](Cl)(Br)N1 → C=C(Br)/N=C\N.Cl: 229, 15
- C=C(N)CCCl → C=C1CCN1.Cl: 282, 122
- C[Si@](S)(Cl)[C@@]1(S)C[C@H](N)C1 → C[Si](=S)[C@@]1(S)C[C@H](N)C1.Cl: 204, 206
- C[C@H]1C(=O)COC[C@]1(C)Cl → C=C1COCC(=O)C1C.Cl: 219, 90
- CCC(C)C(Cl)=C(C)C → CCC(C)=C=C(C)C.Cl: 265, 117
- CCC1(Cl)CCON1 → CCC1=NOCC1.Cl: 87, 15
- COCOC(N)CCl → C=C(N)OCOC.Cl: 270, 55